Isomers, calculated energies in kcal/mol (gas phase, electronic energies; best shapes found; ±0.6 kcal/mol)

CCC1=C(C)CN=C1 < CCC1=CC(C)N=C1 < CCC1C=NC=C1C < CCC1=CN=CC1C < CCC1(C)C=CN=C1 < CC1CN=CC12CC2 < CC[C@H]1C=N[C@@H]2C[C@@H]21
0.0, 0.9, 4.2, 4.5, 6.5, 14.7, 15.7

---

COCC1CC(C)(C)S1 < CO[C@H]1[C@H](S)CC1(C)C < C=C(C)CC(S)COC
0.0, 4.3, 5.0

---

CCC(C)=C=CCl < C#CC(C)(C)CCl < C#CC(C)(Cl)CC < C#CC(CC)CCl
0.0, 0.1, 0.9, 1.9

---

CB(O)N1CC(=O)C(C)C1 < CB1CC(=O)C(C)CN1O < CB1C=C(O)C(C)CN1O < CCCN(O)B(C)C=C=O < C=CCN(O)B(C)CC=O
0.0, 62.8, 69.3, 76.7, 88.9

---

C=CB(N)C=O < C=CB([O-])C=[NH2+] < C=CB1OC1N < C/C=B/OC=N
0.0, 16.4, 19.9, 34.3

---

C/C(Br)=C\C(=O)C(F)N(C)O < C=C(Br)/C=C(\O)C(F)N(C)O < C/C(Br)=C\C(O)=C(/F)N(C)O < CC(Br)=C=C(O)C(F)N(C)O
0.0, 9.7, 9.9, 24.4